Addition: 15 computed examples (gas phase, no zero-point energy; relative to separate molecules; closed-shell steps only; machine-learned potential, ±0.6 kcal/mol)

(reaction energy; kcal/mol)
- C#N.N#CCCN → N#CCCNC=N: -18
- C=CN(C)C.O=C/C=C\Br → CC(OC=C=CBr)N(C)C: 4
- C=P(C)(C)C.CC#CCN → CC#CCNP(C)(C)(C)C: -7
- C=CO.NCc1ccccc1 → C[C@@H](O)[C@H]1C=CC=C/C1=C/N: -3
- C#[N+][O-].O=C/C=C\O → O=C/C=C\O/C=N\O: -24
- NN.O=C/C=C/c1ccc(F)cc1 → NNC(C=O)/C=C1/C=CC(F)=CC1: 15
- CN.NCC(N)=O → NCC(N)(O)CN: -3
- CC(=O)O/C=C\C=O.P → CC(=O)O/C=C\C(O)P: -10
- C=CN(C)C.NCCCl → CN(C)CCC(Cl)CN: -20
- O=C/C=C/F.P → OC(P)/C=C/F: -9
- C=CCCNN.CC(F)ON → CC(F)ONCCCCNN: -21
- CC#C/C=C/C=O.O=CO → CC(=C=CCC=O)C(=O)O: -23
- CC(=O)O.N#CCCN → CC(O)(O)C(N)CC#N: -4
- C=C(Cl)N(C)S.OC(=S)Br → CN(S)C(Cl)CSC(=O)Br: -39
- C=C/C=C\C=O.CO → C=CC(/C=C\O)CO: -13